Calculated reactions (gas phase, no zero-point energy; reactants and products apart; closed-shell steps only; from a machine-learned potential)

B[C@@]1([C@H](N)CC)C(=C)[NH:3][CH2:2][O:1]1 → B[C@](C(=C)[N:3]=[CH2:2])([C@H](N)CC)[OH:1] (rearrangement): broken O1–C2, N3–H4; formed O1–H4; Ea = 67 ± 1 kcal/mol   reaction energy +10 ± 1 kcal/mol


CC(Cl)(Br)[CH:4]=[CH2:3].C[C@@H]1C[C@H:1]1C=[O:2] → C[C@@H]1C/[C:1]1=C\[O:2][C@@H:4]([C@](C)(Cl)Br)[CH3:3] (addition): broken C1–H5; formed O2–C4, H5–C3; Ea = 52 ± 1 kcal/mol   reaction energy +3 ± 1 kcal/mol

CC(Cl)(Br)[CH:3]=[CH2:2].C[C@@H]1C[C@H]1[CH:1]=O → C[C@@H]1C[C@H]1[C:1](=O)[C@H:3]([C@@](C)(Cl)Br)[CH3:2] (addition): broken C1–H4; formed C1–C3, H4–C2; Ea = 70 ± 2 kcal/mol   reaction energy -32 ± 1 kcal/mol

CC(Cl)(Br)[CH:3]=[CH2:2].C[C@@H]1C[C@H:1]1C=O → C[C@@H]1C[C@:1]1(C=O)[C@H:3]([C@@](C)(Cl)Br)[CH3:2] (addition): broken C1–H4; formed C1–C3, H4–C2; Ea = 89 ± 1 kcal/mol   reaction energy -24 ± 1 kcal/mol


CP[C@H](P)[C@@H:1](C)[CH2:2][NH2:3] → CPC(P)[C:1](C)=[CH2:2].[NH3:3] (loss of ammonia): broken C1–H4, C2–N3; formed N3–H4; Ea = 72 ± 1 kcal/mol   reaction energy +12 ± 1 kcal/mol

CP[C@H:1]([PH2:2])[C@@H:3](C)CN → CP[CH2:1][C:3](C)(CN)[PH2:2] (rearrangement): broken C1–P2, C3–H4; formed C1–H4, P2–C3; Ea = 106 ± 2 kcal/mol   reaction energy +1 ± 1 kcal/mol


ONC(CC[OH:1])[CH:2]=[S:3] → ON[C@@H]1CC[O:1][C@@H:2]1[SH:3] (rearrangement): broken O1–H4; formed O1–C2, S3–H4; Ea = 26 ± 1 kcal/mol   reaction energy -10 ± 1 kcal/mol

OCCC(C=[S:1])N[OH:2] → OCCC(C=[SH+:1])N[O-:2] ([1,5] hydrogen shift): broken O2–H3; formed S1–H3; Ea = 30 ± 1 kcal/mol   reaction energy +27 ± 1 kcal/mol

OCCC(N[OH:3])[CH:1]=[S:2] → OCC[C@H]1N[O:3][C@H:1]1[SH:2] (rearrangement): broken O3–H4; formed C1–O3, S2–H4; Ea = 43 ± 1 kcal/mol   reaction energy +10 ± 1 kcal/mol

OCC[CH:1](C=S)[NH:2][OH:3] → OCC[C:1](C=S)=[NH:2].[OH2:3] (loss of water): broken C1–H4, N2–O3; formed O3–H4; Ea = 54 ± 1 kcal/mol   reaction energy -29 ± 1 kcal/mol

ONC(C=S)[CH2:3][CH2:2][OH:1] → ONC(C=S)[CH:3]=[CH2:2].[OH2:1] (loss of water): broken O1–C2, C3–H4; formed O1–H4; Ea = 72 ± 1 kcal/mol   reaction energy +15 ± 1 kcal/mol


C=C[CH:2](S)C#[CH:1].NCCN[CH:3]=[S:4] → C=C[C:2](S)=C=[CH:1][CH:3](NCCN)[SH:4] (addition): broken C2–H5; formed C1–C3, H5–S4; Ea = 35 ± 1 kcal/mol   reaction energy -10 ± 1 kcal/mol

C=CC([C:2]#[CH:1])[SH:3].NCC[NH:4]C=[S:5] → C=CC1[C-:2]([CH2:1][S:5]/C=[N:4]/CCN)[SH+:3]1 (two become one): broken N4–H6; formed C1–S5, C1–H6, C2–S3; Ea = 51 ± 1 kcal/mol   reaction energy +27 ± 1 kcal/mol

C=CC(S)[C:2]#[CH:1].N[CH2:3]CNC=S → C=C[C@H](S)[C:2](=[CH2:1])[C@H:3](N)CNC=S (addition): broken C3–H4; formed C1–H4, C2–C3; Ea = 69 ± 2 kcal/mol   reaction energy -37 ± 1 kcal/mol

C=CC(S)[C:2]#[CH:1].NCC[NH:3]C=S → C=CC(S)[C:2](=[CH2:1])[N:3](C=S)CCN (addition): broken N3–H4; formed C1–H4, C2–N3; Ea = 69 ± 1 kcal/mol   reaction energy -32 ± 1 kcal/mol


C[C:2](Br)(C=[CH2:1])[CH2:3]/N=[CH:4]/ON → C/[C:2](Br)=C/[CH2:1][CH:4](N=[CH2:3])ON ([3,3] sigmatropic shift): broken C2–C3; formed C1–C4; Ea = 41 ± 1 kcal/mol   reaction energy +8 ± 1 kcal/mol

C=C[C:1](C/N=C/ON)([CH3:2])[Br:3] → C=C[C:1](C/N=C/ON)=[CH2:2].[BrH:3] (loss of hydrogen bromide): broken C1–Br3, C2–H4; formed Br3–H4; Ea = 46 ± 1 kcal/mol   reaction energy +20 ± 1 kcal/mol

CC(Br)([CH:2]=[CH2:1])[CH2:3]/N=[CH:4]/ON → C[C@@]1(Br)[CH2:2][CH2:1][C@@H:4](ON)N=[CH:3]1 (rearrangement): broken C3–H5; formed C1–C4, C2–H5; Ea = 83 ± 1 kcal/mol   reaction energy -15 ± 1 kcal/mol


C[C@H:2]1[C@H](O)[S:3]1.O=NC(F)[NH2:1] → C[C@@H:2]([C@H](O)[SH:3])[NH:1][C@H](F)N=O (two become one): broken N1–H4, C2–S3; formed N1–C2, H4–S3; Ea = 44 ± 1 kcal/mol   reaction energy -13 ± 1 kcal/mol


CC[C@@H](F)[C@@H:1]1C(O)=N[C@H:2]1O → CCC(F)/[CH:1]=C(O)/N=[CH:2]/O (ring opening): broken C1–C2; Ea = 26 ± 1 kcal/mol   reaction energy -8 ± 1 kcal/mol

CC[C@@H](F)[C@@H:1]1C(O)=N[C@H:2]1O → CCC(F)/[CH:1]=C(O)\N=[CH:2]/O (ring opening): broken C1–C2; Ea = 46 ± 1 kcal/mol   reaction energy -6 ± 1 kcal/mol

CC[C@@H](F)[C@@H]1C(O)=[N:1][C@H:2]1[OH:3] → CC[C@@H](F)[C@H](C(O)=[NH:1])[CH:2]=[O:3] (rearrangement): broken N1–C2, O3–H4; formed N1–H4; Ea = 57 ± 1 kcal/mol   reaction energy -11 ± 1 kcal/mol

CC[C@@H](F)[C@@H]1C([OH:1])=N[C@H:2]1[OH:3] → CC[C@@H](F)[C@@H]1C(=[O:1])N=[CH:2]1.[OH2:3] (loss of water): broken O1–H4, C2–O3; formed O3–H4; Ea = 72 ± 1 kcal/mol   reaction energy +13 ± 1 kcal/mol


CP1[CH:3]=C[CH:4]1S.NC(NO)[C:2]#[N:1] → CP1[C@@H:3]([C:2]([C@H](N)NO)=[NH:1])C=[C:4]1S (addition): broken C4–H5; formed N1–H5, C2–C3; Ea = 31 ± 1 kcal/mol   reaction energy -19 ± 1 kcal/mol


CO[CH:2]1C[P:3]1F.NP[CH:1]1CC1 → CO[CH2:2]C[P:3](F)[C:1]1(PN)CC1 (two become one): broken C1–H4, C2–P3; formed C1–P3, H4–C2; Ea = 63 ± 2 kcal/mol   reaction energy -31 ± 1 kcal/mol

CO[CH:3]1[CH2:4][P:5]1F.NP[CH:1]1C[CH2:2]1 → CO[CH:3]=[CH2:4].NP[CH:1]1C[CH2:2][P:5]1F (exchange): broken C1–C2, C3–P5, C4–P5; formed C1–P5, C2–P5; Ea = 70 ± 1 kcal/mol   reaction energy -15 ± 1 kcal/mol


C[NH:1][CH:2](C=C=C=S)[O:3][CH2:4]N → C[NH:1][CH2:4]N.S=C=C=C[CH:2]=[O:3] (fragmentation): broken N1–C2, O3–C4; formed N1–C4; Ea = 52 ± 1 kcal/mol   reaction energy +13 ± 1 kcal/mol

CNC(C=C=C=S)[O:1][CH2:2][NH2:3] → CNC(C=C=C=S)[OH:1].[CH2:2]=[NH:3] (fragmentation): broken O1–C2, N3–H4; formed O1–H4; Ea = 56 ± 1 kcal/mol   reaction energy +18 ± 1 kcal/mol

C[NH:1][CH:2](OCN)[CH:3]=C=C=S → C/[N:1]=[CH:2]/OCN.S=C=C=[CH2:3] (fragmentation): broken N1–H4, C2–C3; formed C3–H4; Ea = 60 ± 2 kcal/mol   reaction energy +11 ± 1 kcal/mol

CN[CH:1](C=C=C=[S:2])[O:3]CN → CN/[CH:1]=C\C#C[S:2][O:3]CN ([1,5] shift of a group): broken C1–O3; formed S2–O3; Ea = 63 ± 2 kcal/mol   reaction energy +2 ± 1 kcal/mol


CB(O)O[C:3]#[N:4].F/N=C1C=N[C:2]\1=N/[CH3:1] → CB(O)O/[CH:3]=[N:4]/[C:2]1(N=[CH2:1])N=C/C1=N\F (addition): broken C1–H5; formed C2–N4, H5–C3; Ea = 41 ± 1 kcal/mol   reaction energy -20 ± 1 kcal/mol

C/[N:1]=C1N=[CH:2]C\1=N/F.CB(O)O[C:3]#[N:4] → CB(O)O[C:3]1=[N:4][CH:2]2N=C(/C2=N/F)[N:1]1C ([4+2] cycloaddition): formed N1–C3, C2–N4; Ea = 42 ± 1 kcal/mol   reaction energy +25 ± 1 kcal/mol